Easiest reactions found, calculated (gas phase, no zero-point energy; relative to separate molecules; products apart, ions in contact; closed-shell steps only)

Reactant: C=C(N)PC=O.CC#CC1C=C1
Product: CC#C[C@H]1C[C@H]1CC(=N)PC=O
Barrier: 0.71 ± 0.04 eV
Reaction energy: -2.38 ± 0.04 eV

Reactant: C=C(N)PC=O.CC#CC1C=C1
Product: C=C=C(C1C=C1)C(C)(N)PC=O
Barrier: 1.68 ± 0.04 eV
Reaction energy: -0.77 ± 0.04 eV

* * *

Reactant: C/C(F)=C\O.S=CN1OP1
Product: C[C@](F)(C=O)[C@@H](S)N1OP1
Barrier: 0.56 ± 0.03 eV
Reaction energy: -1.24 ± 0.03 eV

Reactant: C/C(F)=C\O.S=CN1OP1
Product: C=C(F)[C@H](O)[C@H](S)N1OP1
Barrier: 0.66 ± 0.03 eV
Reaction energy: -0.88 ± 0.03 eV

Reactant: C/C(F)=C\O.S=CN1OP1
Product: CC(F)(C=O)SCN1OP1
Barrier: 0.83 ± 0.03 eV
Reaction energy: -1.12 ± 0.03 eV

Reactant: C/C(F)=C\O.S=CN1OP1
Product: C/C(F)=C\OC(S)N1OP1
Barrier: 1.46 ± 0.03 eV
Reaction energy: -0.54 ± 0.03 eV

* * *

Reactant: COC[N+]#Cc1ccc(C#N)cc1
Product: C=O.C[N+]#Cc1ccc(C#N)cc1
Barrier: 2.59 ± 0.04 eV
Reaction energy: -0.09 ± 0.04 eV

* * *

Reactant: C[BH2-]N(C#[NH+])CC
Product: CBN(C=N)CC
Barrier: 0.63 ± 0.02 eV
Reaction energy: -1.86 ± 0.02 eV

Reactant: C[BH2-]N(C#[NH+])CC
Product: BN(CC)C(C)=N
Barrier: 1.22 ± 0.02 eV
Reaction energy: -1.57 ± 0.02 eV

Reactant: C[BH2-]N(C#[NH+])CC
Product: C=C.CBN=C=N.[H][H]
Barrier: 2.07 ± 0.02 eV
Reaction energy: 0.65 ± 0.02 eV

Reactant: C[BH2-]N(C#[NH+])CC
Product: C=C.C[BH2-]N=C=[NH2+]
Barrier: 2.16 ± 0.02 eV
Reaction energy: 0.87 ± 0.02 eV

* * *

Reactant: C=C=C(CO)OCBr
Product: CC#CCO.O=CBr
Barrier: 1.98 ± 0.02 eV
Reaction energy: 0.07 ± 0.02 eV

Reactant: C=C=C(CO)OCBr
Product: C=O.CC#COCBr
Barrier: 2.25 ± 0.02 eV
Reaction energy: 1.26 ± 0.02 eV

Reactant: C=C=C(CO)OCBr
Product: C=C=C(Br)CO.C=O
Barrier: 2.67 ± 0.02 eV
Reaction energy: 0.62 ± 0.02 eV

Reactant: C=C=C(CO)OCBr
Product: BrCOC1=CCOC1
Barrier: 3.54 ± 0.02 eV
Reaction energy: -0.91 ± 0.02 eV

Reactant: C=C=C(CO)OCBr
Product: CC1=C(OCBr)CO1
Barrier: 3.60 ± 0.03 eV
Reaction energy: 0.18 ± 0.02 eV

* * *

Reactant: CC(F)/C(S)=C/CCO
Product: C=C[C@H](S)[C@@H](C)F.C=O
Barrier: 2.11 ± 0.03 eV
Reaction energy: 0.98 ± 0.03 eV

Reactant: CC(F)/C(S)=C/CCO
Product: C=C[C@H](S)[C@H](C)F.C=O
Barrier: 2.15 ± 0.03 eV
Reaction energy: 0.96 ± 0.03 eV

Reactant: CC(F)/C(S)=C/CCO
Product: CC(F)C(=S)CCCO
Barrier: 2.26 ± 0.03 eV
Reaction energy: -0.03 ± 0.03 eV

Reactant: CC(F)/C(S)=C/CCO
Product: C=C/C(S)=C/CCO.F
Barrier: 2.67 ± 0.03 eV
Reaction energy: 0.57 ± 0.03 eV

Reactant: CC(F)/C(S)=C/CCO
Product: C=CC(=S)C(C)F.CO
Barrier: 2.86 ± 0.03 eV
Reaction energy: 1.04 ± 0.03 eV

Reactant: CC(F)/C(S)=C/CCO
Product: C[C@H](F)[C@@H](S)[C@@H]1CCO1
Barrier: 3.19 ± 0.03 eV
Reaction energy: 0.43 ± 0.03 eV

Reactant: CC(F)/C(S)=C/CCO
Product: C[C@H](F)[C@@]1(S)CCCO1
Barrier: 3.22 ± 0.03 eV
Reaction energy: -0.46 ± 0.03 eV

Reactant: CC(F)/C(S)=C/CCO
Product: C/C=C(S)\C=C\CO.F
Barrier: 3.33 ± 0.03 eV
Reaction energy: 0.56 ± 0.03 eV

Reactant: CC(F)/C(S)=C/CCO
Product: C/C=C(\S)C(C)F.C=O
Barrier: 3.94 ± 0.03 eV
Reaction energy: 0.82 ± 0.03 eV

Reactant: CC(F)/C(S)=C/CCO
Product: CCF.OCCC=C=S
Barrier: 4.30 ± 0.09 eV
Reaction energy: 1.20 ± 0.03 eV